Lowest calculated barriers found (gas phase, electronic energies; relative to separate molecules; machine-learned potential, ±3 kJ/mol)

Start: C=[N+](C)[O-].N#CC(N)=O
* CN1CN=C(C(N)=O)O1, Ea = 39 kJ/mol; ΔE = -117 kJ/mol